Computed reactions, easiest found (electronic energies, gas phase; relative to the pair in contact; products in contact)

From C#CCCN=C=O.[OH-]

| product | barrier (kcal/mol) | reaction energy (kcal/mol) |
|---|---|---|
| C#CC/C=N\[C-]=O.O | 6.0 ± 0.6 | 4.4 ± 0.6 |
| [O-]C1=NCC/C1=C\O | 17.5 ± 0.6 | -47.7 ± 0.6 |
| C#CCCO.N#C[O-] | 18.6 ± 0.6 | -29.7 ± 0.6 |

From CN=C=O.[OH-]

| product | barrier (kcal/mol) | reaction energy (kcal/mol) |
|---|---|---|
| C=N[C-]=O.O | 4.1 ± 0.3 | 2.3 ± 0.4 |
| CO.N#C[O-] | 13.7 ± 0.3 | -42.0 ± 0.4 |

From COC(=O)CN=C=O.[OH-]

| product | barrier (kcal/mol) | reaction energy (kcal/mol) |
|---|---|---|
| O.[CH2-]OC(=O)CN=C=O | 11.3 ± 0.6 | 9.4 ± 0.6 |

From C[S-].C[Si](C)(C)CN=C=O

| product | barrier (kcal/mol) | reaction energy (kcal/mol) |
|---|---|---|
| CS/C([O-])=N\C[Si](C)(C)C | 3.2 ± 0.7 | -6.8 ± 0.7 |

From C[S-].NCN=C=O

| product | barrier (kcal/mol) | reaction energy (kcal/mol) |
|---|---|---|
| C=N.CS.N#C[O-] | 11.7 ± 0.5 | -3.6 ± 0.5 |
| CSCN.N#C[O-] | 23.9 ± 0.5 | -18.6 ± 0.5 |
| CSC/N=C(\N)[O-] | 80.6 ± 0.5 | -10.1 ± 0.5 |

From C=[NH2+].O=C=NCS

| product | barrier (kcal/mol) | reaction energy (kcal/mol) |
|---|---|---|
| C=[NH+]C(=O)NCS | 17.3 ± 0.5 | -6.2 ± 0.5 |
| [NH3+]CC(=O)/N=C\S | 51.8 ± 0.5 | -16.4 ± 0.5 |